Calculated reactions (gas phase, no zero-point energy; reactants and products apart; closed-shell steps only)

CO[C@H:1](C)C([C@H](C)CSC)=[O:2]>>CO/[C:1](C)=C(\C(C)CSC)[OH:2]
broken C1-H3; formed O2-H3
ΔE +44 ± 3 kJ/mol; barrier 301 ± 3 kJ/mol

CSC[C@@H](C)C(=O)[C@H:2]([O:1]C)[CH3:3]>>CSCC(C)C(=O)[CH:2]=[CH2:3].C[OH:1]
broken O1-C2, C3-H4; formed O1-H4
ΔE +74 ± 3 kJ/mol; barrier 303 ± 3 kJ/mol

CO[C@H](C)[C:1](=O)[C@H:2](C)[CH2:3]SC>>COC(C)[CH:1]=O.CS/[CH:3]=[CH:2]/C
broken C1-C2, C3-H4; formed C1-H4
ΔE +114 ± 3 kJ/mol; barrier 309 ± 3 kJ/mol

C1C/[C:3](=[CH:2]\[BH2:1])CO1>>C1C[CH:3]([CH:2]=[BH:1])CO1
broken B1-H4, C2-H5; formed C2-H4, C3-H5
ΔE +93 ± 2 kJ/mol; barrier 234 ± 2 kJ/mol

C1C[O:3][CH2:4]/C1=[CH:2]/[BH2:1]>>C1C[O:3][BH:1][CH2:2]C1=[CH2:4]
broken B1-H5, O3-C4; formed B1-O3, C2-H5
ΔE -214 ± 2 kJ/mol; barrier 282 ± 2 kJ/mol

B/[CH:1]=C1\C[CH2:2][O:3][CH2:4]1>>B[CH2:1]C(C[CH:2]=[O:3])=[CH2:4]
broken C2-H5, O3-C4; formed C1-H5
ΔE +7 ± 2 kJ/mol; barrier 286 ± 9 kJ/mol

B/C=C1/C[O:3][CH2:2][CH2:1]1>>B/C=C(/C[OH:3])[CH:1]=[CH2:2]
broken C1-H4, C2-O3; formed O3-H4
ΔE +32 ± 2 kJ/mol; barrier 301 ± 2 kJ/mol

B/C=C1\C[CH2:1][O:2][CH2:3]1>>B/C=C(\C[CH3:1])[CH:3]=[O:2]
broken C1-O2, C3-H4; formed C1-H4
ΔE -19 ± 2 kJ/mol; barrier 364 ± 9 kJ/mol

C(#[N:1])[O:2][CH:3]1N=[CH:4]1>>C(=[N:1][CH:4]1N=[CH:3]1)=[O:2]
broken O2-C3; formed N1-C4
ΔE -107 ± 2 kJ/mol; barrier 95 ± 2 kJ/mol

C(#[N:1])[O:2][CH:3]1C=[N:4]1>>C(=[N:1][N:4]1C=[CH:3]1)=[O:2]
broken O2-C3; formed N1-N4
ΔE +123 ± 2 kJ/mol; barrier 166 ± 2 kJ/mol

C(#[N:1])[O:2][CH:3]1C=N1>>C(=[NH:1])=[O:2].C1=[C:3]=N1
broken O2-C3, C3-H4; formed N1-H4
ΔE +99 ± 2 kJ/mol; barrier 197 ± 2 kJ/mol

N#CO[CH:1]1N=[CH:2]1>>N#CO[CH2:1][N+]#[C-:2]
broken C1-C2, C2-H3; formed C1-H3
ΔE -55 ± 2 kJ/mol; barrier 197 ± 2 kJ/mol

N#CO[CH:1]1C=[N:2]1>>N#CO[C:1]C=[NH:2]
broken C1-N2, C1-H3; formed N2-H3
ΔE +148 ± 2 kJ/mol; barrier 231 ± 2 kJ/mol

CC([S:3][CH2:2][CH2:1]C)=[S:4]>>CC(=[S:3])[SH:4].C[CH:1]=[CH2:2]
broken C1-H5, C2-S3; formed S4-H5
ΔE +112 ± 2 kJ/mol; barrier 205 ± 2 kJ/mol

CCCSC([CH3:1])=[S:2]>>CCCSC(=[CH2:1])[SH:2]
broken C1-H3; formed S2-H3
ΔE +55 ± 2 kJ/mol; barrier 254 ± 2 kJ/mol

CC[CH2:1][S:2][C:3](C)=S>>CC[CH:1]=[S:2].C[CH:3]=S
broken C1-H4, S2-C3; formed C3-H4
ΔE +140 ± 2 kJ/mol; barrier 305 ± 2 kJ/mol

CCC[S:1][C:2](=S)[CH3:3]>>CCC[SH:1].S=[C:2]=[CH2:3]
broken S1-C2, C3-H4; formed S1-H4
ΔE +153 ± 2 kJ/mol; barrier 311 ± 2 kJ/mol

C[C:3](=S)[S:2]CC[CH3:1]>>C[C:3](=S)[CH2:1]CC[SH:2]
broken C1-H4, S2-C3; formed C1-C3, S2-H4
ΔE +32 ± 2 kJ/mol; barrier 360 ± 2 kJ/mol

CO/[C:1](C)=C(\CO)[OH:2]>>CO[CH:1](C)C(CO)=[O:2]
broken O2-H3; formed C1-H3
ΔE -51 ± 1 kJ/mol; barrier 270 ± 1 kJ/mol

C[O:1]/[C:2](=C(/O)CO)[CH3:3]>>C[OH:1].OCC(O)=[C:2]=[CH2:3]
broken O1-C2, C3-H4; formed O1-H4
ΔE +136 ± 1 kJ/mol; barrier 354 ± 1 kJ/mol

CO/C(C)=[C:1](/O)[CH2:2][OH:3]>>CO/C(C)=[CH:1]/O.[CH2:2]=[O:3]
broken C1-C2, O3-H4; formed C1-H4
ΔE +91 ± 1 kJ/mol; barrier 396 ± 1 kJ/mol

CC1=N[CH2:1][CH:2](C=N)[N:3](C)[S:4]1>>C/[N:3]=[CH:2]/C=N.CC(N=[CH2:1])=[S:4]
broken C1-C2, N3-S4
ΔE +95 ± 3 kJ/mol; barrier 173 ± 3 kJ/mol

CC1=[N:1]CC(C=N)[N:2]([CH3:3])[S:4]1>>CC([NH:1]CC(C=N)[N:2]=[CH2:3])=[S:4]
broken N2-S4, C3-H5; formed N1-H5
ΔE -29 ± 3 kJ/mol; barrier 228 ± 3 kJ/mol

CC1=NC[CH:1](C=[NH:2])[N:3]([CH3:4])S1>>C/C(=N/C/[CH:1]=C/[NH2:2])S[N:3]=[CH2:4]
broken C1-N3, C4-H5; formed N2-H5
ΔE +46 ± 3 kJ/mol; barrier 230 ± 3 kJ/mol

CN1SC([CH3:1])=[N:2]CC1C=N>>CN1SC(=[CH2:1])[NH:2]CC1C=N
broken C1-H3; formed N2-H3
ΔE +34 ± 3 kJ/mol; barrier 268 ± 3 kJ/mol

CC1=NCC(C=N)[N:1]([CH3:2])[S:3]1>>C/C(=N/CC(C=N)[N:1]=[CH2:2])[SH:3]
broken N1-S3, C2-H4; formed S3-H4
ΔE +18 ± 3 kJ/mol; barrier 290 ± 9 kJ/mol

CC1=[N:1]C[CH:2](C=N)[N:3](C)[S:4]1>>CC([NH:1]C/[C:2](C=N)=[N:3]\C)=[S:4]
broken C2-H5, N3-S4; formed N1-H5
ΔE -57 ± 3 kJ/mol; barrier 346 ± 3 kJ/mol

N[C:3]#[C:4]CCBr.OC/N=[C:1](/F)[Br:2]>>N/[C:3]([Br:2])=[C:4](CCBr)/[C:1](F)=N\CO
broken C1-Br2; formed C1-C4, Br2-C3
ΔE -191 ± 4 kJ/mol; barrier 108 ± 4 kJ/mol

F[C@H]1C[C@@H:3]([OH:4])[O:2]C1=[CH2:1]>>FC(C[CH:3]=[O:4])C([CH3:1])=[O:2]
broken O2-C3, O4-H5; formed C1-H5
ΔE -21 ± 2 kJ/mol; barrier 179 ± 2 kJ/mol

C=C1[C@@H](F)C[C@@H:2]([OH:3])[O:1]1>>C=C(C(F)C[CH:2]=[O:3])[OH:1]
broken O1-C2, O3-H4; formed O1-H4
ΔE +27 ± 2 kJ/mol; barrier 206 ± 2 kJ/mol

C=C1O[C@H](O)[CH2:1][C@@H:2]1[F:3]>>C=C1OC(O)[CH:1]=[CH:2]1.[FH:3]
broken C1-H4, C2-F3; formed F3-H4
ΔE +40 ± 2 kJ/mol; barrier 257 ± 2 kJ/mol

C=C1O[C@H:1]([OH:2])[CH2:3][C@@H]1F>>C=C1O[CH:1]=[CH:3]C1F.[OH2:2]
broken C1-O2, C3-H4; formed O2-H4
ΔE +83 ± 2 kJ/mol; barrier 295 ± 2 kJ/mol

C=C1O[C@@H:1]([OH:2])[CH2:3][C@H]1F>>C=C(O[CH:1]=[O:2])C(F)[CH3:3]
broken C1-C3, O2-H4; formed C3-H4
ΔE +2 ± 2 kJ/mol; barrier 376 ± 2 kJ/mol